[1,4] hydrogen shift, calculated (electronic energies, gas phase; closed-shell steps only; ±0.6 kcal/mol)

(barrier; kcal/mol)
- C=C1CCC=C2NN12 → CC1=[N+]2[N-]C2=CCC1: 46.7
- C=C1/C(=C/C)N1C → C=[N+]1/C(=C\C)[C-]1C: 56.0
- CCCCCN=[N+]=[N-] → CCCC/C=N\N=N: 62.5
- C=C=C(N=C(C)C)OP → C=C[C-](N=C(C)C)[O+]=P: 24.1
- N=N/C=C/S → N#[N+][CH-]CS: 49.2
- CC(=O)OCCCN=[N+]=[N-] → CC(=O)OCC/C=N\N=N: 63.0